Computed reactions, easiest found (gas phase, no zero-point energy; products apart; closed-shell steps only)

**O=C(Br)CCl**

| product | reaction energy (kcal/mol) | barrier (kcal/mol) |
|---|---|---|
| O=C(Cl)CBr | -0.9 ± 0.3 | 47.0 ± 0.4 |
| Br.O=C=CCl | +34.0 ± 0.4 | 49.6 ± 0.4 |
| ClCBr.[C-]#[O+] | +10.5 ± 0.4 | 73.8 ± 0.5 |
| O/C(Br)=C/Cl | +19.1 ± 0.3 | 74.9 ± 0.3 |
| C=C=O.ClBr | +40.1 ± 0.4 | 79.1 ± 2.2 |
| ClC1(Br)CO1 | +33.6 ± 0.3 | 79.2 ± 0.4 |
| O=CC(Cl)Br | +12.3 ± 0.3 | 95.6 ± 0.5 |

* * *

**O=C(Br)CCc1ccccc1**

| product | reaction energy (kcal/mol) | barrier (kcal/mol) |
|---|---|---|
| Br[C@]12CCC3=C[C@H](C=C[C@H]31)O2 | +58.7 ± 0.8 | 67.7 ± 0.8 |
| BrC1=CCC2(C=CC=CC2)O1 | +44.6 ± 0.8 | 76.6 ± 2.2 |
| O/C(Br)=C/Cc1ccccc1 | +20.2 ± 0.8 | 77.4 ± 0.8 |
| O[C@]1(Br)CC=C2C=CC=C[C@@H]21 | +29.2 ± 0.8 | 82.2 ± 0.8 |
| BrC1=CC[C@H]2C=CC=C[C@@H]2O1 | +42.0 ± 0.8 | 85.5 ± 0.8 |

* * *

**O=CCC(=O)Br**

| product | reaction energy (kcal/mol) | barrier (kcal/mol) |
|---|---|---|
| Br.O=C=CC=O | +19.9 ± 0.5 | 41.9 ± 0.5 |
| O=C1CC(Br)O1 | +1.9 ± 0.4 | 42.4 ± 0.4 |
| C=C=O.O=CBr | +25.1 ± 0.4 | 42.7 ± 0.4 |
| C=C(Br)OC=O | +12.4 ± 0.4 | 53.8 ± 0.4 |
| O=C(Br)/C=C/O | +0.7 ± 0.4 | 59.8 ± 0.4 |
| O=C/C=C(\O)Br | +3.8 ± 0.4 | 67.2 ± 0.4 |

* * *

**NCC(=O)Br**

| product | reaction energy (kcal/mol) | barrier (kcal/mol) |
|---|---|---|
| Br.NC=C=O | +35.3 ± 0.4 | 45.2 ± 0.4 |
| Br.O=C1CN1 | +43.5 ± 0.4 | 50.4 ± 0.4 |
| OC1(Br)CN1 | +30.3 ± 0.3 | 71.6 ± 0.4 |
| N/C=C(/O)Br | +17.9 ± 0.3 | 77.7 ± 0.3 |

* * *

**NCCC(=O)Br**

| product | reaction energy (kcal/mol) | barrier (kcal/mol) |
|---|---|---|
| Br.O=C1CCN1 | +14.1 ± 0.5 | 23.3 ± 0.5 |
| NC/C=C(\O)Br | +14.8 ± 0.4 | 47.2 ± 0.4 |
| C=C(O)Br.C=N | +42.5 ± 0.4 | 47.3 ± 0.4 |
| OC1(Br)CCN1 | +17.9 ± 0.4 | 55.0 ± 0.4 |
| NCC(=O)CBr | +7.2 ± 0.4 | 77.3 ± 0.4 |

* * *

**CC(=O)NCC(=O)Br**

| product | reaction energy (kcal/mol) | barrier (kcal/mol) |
|---|---|---|
| C/C(O)=[NH+]/C=C(\[O-])Br | +31.7 ± 0.6 | 32.2 ± 0.6 |
| C/C(O)=N\CC(=O)Br | +12.4 ± 0.6 | 46.5 ± 0.6 |
| CC1=NCC(O)(Br)O1 | +12.7 ± 0.6 | 56.4 ± 0.6 |
| C=C1NCC(O)(Br)O1 | +28.1 ± 0.6 | 64.2 ± 0.6 |
| C=C(O)NCC(=O)Br | +26.2 ± 0.6 | 69.7 ± 0.6 |
| C.O=C=NCC(=O)Br | +17.3 ± 0.6 | 86.6 ± 0.6 |

* * *

**O=C(Br)CCCO**

| product | reaction energy (kcal/mol) | barrier (kcal/mol) |
|---|---|---|
| Br.O=C1CCCO1 | -1.5 ± 0.5 | 20.2 ± 0.6 |
| OC1(Br)CCCO1 | -0.4 ± 0.5 | 42.5 ± 0.5 |
| Br.O=C=CCCO | +30.5 ± 0.5 | 45.3 ± 0.6 |
| C=C(O)Br.C=CO | +41.5 ± 0.5 | 69.1 ± 0.5 |
| C=CCC(=O)Br.O | +13.8 ± 0.5 | 72.7 ± 0.5 |
| OCCCBr.[C-]#[O+] | +10.7 ± 0.5 | 79.6 ± 0.6 |

* * *

**O=C(Br)CC1CCC1**

| product | reaction energy (kcal/mol) | barrier (kcal/mol) |
|---|---|---|
| C1=CCC1.C=C(O)Br | +49.7 ± 0.6 | 69.7 ± 0.6 |
| BrC1CCCC1.[C-]#[O+] | -9.9 ± 0.6 | 72.6 ± 0.6 |
| BrCC1CCC1.[C-]#[O+] | +10.3 ± 0.6 | 76.7 ± 0.7 |
| O/C(Br)=C/C1CCC1 | +19.9 ± 0.6 | 78.2 ± 0.6 |
| C=CCCCC(=O)Br | -2.9 ± 0.6 | 78.3 ± 0.6 |
| C=C(CC)CC(=O)Br | -4.6 ± 0.6 | 80.8 ± 2.1 |

* * *

**O=C(Br)COc1ccccc1**

| product | reaction energy (kcal/mol) | barrier (kcal/mol) |
|---|---|---|
| Br.O=C=COc1ccccc1 | +38.0 ± 0.8 | 48.8 ± 0.8 |
| C=C(Br)OC1C=CC=CC1=O | +39.9 ± 0.8 | 60.8 ± 0.8 |
| Br[C@]12COC3=C[C@H](C=C[C@H]31)O2 | +65.5 ± 0.8 | 72.3 ± 0.8 |

* * *

**O=C(Br)CC(F)F**

| product | reaction energy (kcal/mol) | barrier (kcal/mol) |
|---|---|---|
| Br.O=C=CC(F)F | +28.8 ± 0.5 | 45.2 ± 0.5 |
| F.O=C(Br)/C=C\F | +21.5 ± 0.5 | 66.6 ± 0.5 |
| C=CF.O=C(F)Br | +28.9 ± 0.5 | 71.4 ± 0.5 |
| O/C(Br)=C/C(F)F | +18.9 ± 0.5 | 75.6 ± 0.5 |
| O/C(Br)=C\C(F)F | +18.6 ± 0.5 | 77.3 ± 0.5 |
| FC(F)CBr.[C-]#[O+] | +10.0 ± 0.5 | 82.9 ± 0.6 |
| C=C=O.FC(F)Br | +35.7 ± 0.5 | 96.3 ± 0.6 |

* * *

**O=C(Br)Cc1ccncc1**

| product | reaction energy (kcal/mol) | barrier (kcal/mol) |
|---|---|---|
| Br.O=C=Cc1ccncc1 | +25.3 ± 0.7 | 42.9 ± 0.7 |
| O/C(Br)=C\c1ccncc1 | +15.2 ± 0.7 | 75.8 ± 0.7 |
| O=C(Br)[C@H]1[C@H]2C=CN=C[C@H]21 | +36.2 ± 0.7 | 79.8 ± 2.1 |
| O=C(Br)/C=C1/C=CN=CC1 | +23.9 ± 0.7 | 90.8 ± 0.7 |
| O=C(Br)CC1=C=CN=CC1 | +74.8 ± 0.7 | 113.2 ± 0.7 |

* * *

**O=C(Br)Cc1cccs1**

| product | reaction energy (kcal/mol) | barrier (kcal/mol) |
|---|---|---|
| Br.O=C=Cc1cccs1 | +27.7 ± 0.7 | 42.6 ± 0.7 |
| O=CC(Br)c1cccs1 | +11.4 ± 0.6 | 61.4 ± 0.6 |
| O/C(Br)=C/c1cccs1 | +16.1 ± 0.6 | 72.7 ± 0.6 |
| O=C(Br)/C=C1/C=CCS1 | +7.5 ± 0.6 | 97.4 ± 0.6 |